Lowest calculated barriers found (electronic energies, gas phase; reactants and products apart; closed-shell steps only; machine-learned potential)

Reactant: C=C(C)C(OC)B1NCCO1
Product: C=O.CC(C)=CB1NCCO1
Barrier: 195 ± 3 kJ/mol
Reaction energy: 19 ± 3 kJ/mol

Reactant: C=C(C)C(OC)B1NCCO1
Product: C=C(C)C(OC)B([O-])/[NH+]=C\C
Barrier: 347 ± 3 kJ/mol
Reaction energy: 96 ± 3 kJ/mol

Reactant: C=C(C)C(OC)B1NCCO1
Product: CO[C@H]1B2OCCN2C[C@@H]1C
Barrier: 381 ± 3 kJ/mol
Reaction energy: -8 ± 3 kJ/mol

Reactant: C=C(C)C(OC)B1NCCO1
Product: CC1(C)COC1B1NCCO1
Barrier: 410 ± 3 kJ/mol
Reaction energy: -6 ± 3 kJ/mol

Reactant: C=C(C)C(OC)B1NCCO1
Product: C=NB(OC)C(OC)C(=C)C
Barrier: 504 ± 3 kJ/mol
Reaction energy: 122 ± 3 kJ/mol

Reactant: CC/C=C(\Cl)Br.CON1NO1
Product: CCCC(Cl)(Br)N1ON1OC
Barrier: 315 ± 3 kJ/mol
Reaction energy: -95 ± 3 kJ/mol

Reactant: CCPC(C)=O.[SiH3]C/C=C/S
Product: CCP[C@](C)(O)[C@@H](S)/C=C/[SiH3]
Barrier: 140 ± 3 kJ/mol
Reaction energy: -34 ± 3 kJ/mol

Reactant: CCPC(C)=O.[SiH3]C/C=C/S
Product: CCPC(C)O[SiH2]C/C=C/S
Barrier: 147 ± 3 kJ/mol
Reaction energy: -158 ± 3 kJ/mol

Reactant: CCPC(C)=O.[SiH3]C/C=C/S
Product: CCP[C@H](C)O[C@H](C=S)C[SiH3]
Barrier: 160 ± 3 kJ/mol
Reaction energy: -1 ± 3 kJ/mol

Reactant: CCPC(C)=O.[SiH3]C/C=C/S
Product: C.CCPC(=O)S/C=C/C[SiH3]
Barrier: 265 ± 3 kJ/mol
Reaction energy: -36 ± 3 kJ/mol

Reactant: O=NC1C=C(Cl)CCC1
Product: ON1[C@H]2C(Cl)=CCC[C@H]21
Barrier: 151 ± 3 kJ/mol
Reaction energy: 28 ± 3 kJ/mol

Reactant: O=NC1C=C(Cl)CCC1
Product: O/N=C1\C=C(Cl)CCC1
Barrier: 260 ± 3 kJ/mol
Reaction energy: -91 ± 3 kJ/mol

Reactant: C=C1CC(O)O1.NC(=S)C1=CS1
Product: N/C([S-])=C1\C2CC3(CC(O)O3)[S+]12
Barrier: 43 ± 4 kJ/mol
Reaction energy: -66 ± 4 kJ/mol

Reactant: C=C1CC(O)O1.NC(=S)C1=CS1
Product: NC1=C2S[C@H]2[C@@]2(CS1)C[C@H](O)O2
Barrier: 79 ± 4 kJ/mol
Reaction energy: -176 ± 4 kJ/mol

Reactant: COC(C)(C)C#CCl
Product: C=O.CC(C)=C=CCl
Barrier: 187 ± 2 kJ/mol
Reaction energy: 13 ± 2 kJ/mol

Reactant: COC(C)(C)C#CCl
Product: COC(Cl)=C=C(C)C
Barrier: 245 ± 2 kJ/mol
Reaction energy: -36 ± 2 kJ/mol

Reactant: COC(C)(C)C#CCl
Product: C=C(C)C#CCl.CO
Barrier: 287 ± 2 kJ/mol
Reaction energy: 64 ± 2 kJ/mol

Reactant: COC(C)(C)C#CCl
Product: COC(C)=C=C(C)Cl
Barrier: 336 ± 9 kJ/mol
Reaction energy: -57 ± 2 kJ/mol

Reactant: C=C(C)P(C)F.F[C@H]1C(=S)[C@H]1F
Product: C=C(C[C@@]1(S)[C@@H](F)[C@H]1F)P(C)F
Barrier: 35 ± 4 kJ/mol
Reaction energy: -157 ± 4 kJ/mol

Reactant: C=C(C)P(C)F.F[C@H]1C(=S)[C@H]1F
Product: C=C(CS[C@@H]1[C@@H](F)[C@H]1F)P(C)F
Barrier: 44 ± 4 kJ/mol
Reaction energy: -151 ± 4 kJ/mol

Reactant: C=C(C)P(C)F.F[C@H]1C(=S)[C@H]1F
Product: C[C@H](CSC1=C(F)[C@@H]1F)P(C)F
Barrier: 122 ± 4 kJ/mol
Reaction energy: -93 ± 4 kJ/mol

Reactant: C=C(C)P(C)F.F[C@H]1C(=S)[C@H]1F
Product: CP(F)C(C)(C)SC1=C(F)C1F
Barrier: 122 ± 4 kJ/mol
Reaction energy: -95 ± 4 kJ/mol

Reactant: C=C=CC1(C)OCS1
Product: C=C=CC(C)=O.C=S
Barrier: 128 ± 3 kJ/mol
Reaction energy: 16 ± 2 kJ/mol

Reactant: C=C=CC1(C)OCS1
Product: C=C=CC(C)=S.C=O
Barrier: 172 ± 2 kJ/mol
Reaction energy: 27 ± 3 kJ/mol

Reactant: C=C=CC1(C)OCS1
Product: C#C/C=C(\C)OCS
Barrier: 192 ± 3 kJ/mol
Reaction energy: -14 ± 2 kJ/mol

Reactant: CC1OC=CCC[SiH2]1
Product: C=C[SiH2]CCCC=O
Barrier: 175 ± 2 kJ/mol
Reaction energy: -15 ± 2 kJ/mol

Reactant: CC1OC=CCC[SiH2]1
Product: CC[SiH]1CCC=CO1
Barrier: 204 ± 2 kJ/mol
Reaction energy: -198 ± 2 kJ/mol

Reactant: CC1OC=CCC[SiH2]1
Product: C[C@H]1[SiH2]CC[C@H]1C=O
Barrier: 231 ± 9 kJ/mol
Reaction energy: -76 ± 2 kJ/mol

Reactant: CC1OC=CCC[SiH2]1
Product: C/C=[SiH]/CCCC=O
Barrier: 234 ± 9 kJ/mol
Reaction energy: 67 ± 2 kJ/mol

Reactant: CC1OC=CCC[SiH2]1
Product: C=CCOC(C)[SiH]=C
Barrier: 310 ± 2 kJ/mol
Reaction energy: 162 ± 2 kJ/mol

Reactant: C[C@H]1C(=O)NO[C@@H]1Cl
Product: Cc1co[nH]c1=O.Cl
Barrier: 180 ± 3 kJ/mol
Reaction energy: 30 ± 2 kJ/mol

Reactant: C=CS[SiH2]OC(O)N=O
Product: OC1O[SiH2]ON1CC=S
Barrier: 80 ± 3 kJ/mol
Reaction energy: -99 ± 3 kJ/mol

Reactant: C=CS[SiH2]OC(O)N=O
Product: C=CS[SiH2]O.O=CN=O
Barrier: 152 ± 3 kJ/mol
Reaction energy: 64 ± 9 kJ/mol

Reactant: C=CS[SiH2]OC(O)N=O
Product: C=CS[SiH2]OC=O.N=O
Barrier: 171 ± 3 kJ/mol
Reaction energy: 35 ± 3 kJ/mol

Reactant: C=C1[C@H](N)CCC[C@@]1(C)S
Product: C[C@@]12CCC[C@@H](N)[C@]1(C)S2
Barrier: 222 ± 3 kJ/mol
Reaction energy: -13 ± 3 kJ/mol

Reactant: C=C1[C@H](N)CCC[C@@]1(C)S
Product: C=C1C(C)=CCCC1N.S
Barrier: 268 ± 9 kJ/mol
Reaction energy: 65 ± 3 kJ/mol

Reactant: C=C1[C@H](N)CCC[C@@]1(C)S
Product: C[C@@]12CCC[C@@H](N)[C@H]1CS2
Barrier: 280 ± 9 kJ/mol
Reaction energy: 31 ± 3 kJ/mol

Reactant: C=C1[C@H](N)CCC[C@@]1(C)S
Product: C=C(C(C)=S)C(N)CCC
Barrier: 333 ± 3 kJ/mol
Reaction energy: 67 ± 3 kJ/mol

Reactant: C=C1[C@H](N)CCC[C@@]1(C)S
Product: C=CC[C@@H](N)C(=C)[C@H](C)S
Barrier: 459 ± 3 kJ/mol
Reaction energy: 100 ± 3 kJ/mol